Calculated relative energies of isomers, kcal/mol (gas phase, electronic energies; best shapes found; machine-learned potential)

| isomer | energy |
|---|---|
| CC(=O)/C(O)=C1/CCS1 | 0.0 |
| CC(=O)C(=O)C1CCS1 | 0.5 ± 0.6 |
| C[C@]1(O)C(=O)[C@@]12CCS2 | 40.4 ± 0.6 |

---

| isomer | energy |
|---|---|
| OCC1=CC(O)CC1 | 0.0 |
| CC/C(=C/C=O)CO | 3.8 ± 0.3 |
| OC1CC2(CC2)CO1 | 8.2 ± 0.3 |
| O=CCC1(CO)CC1 | 12.4 ± 0.3 |
| O/C=C\C1(CO)CC1 | 17.7 ± 0.3 |
| OCC1OCC12CC2 | 34.3 ± 0.3 |

---

| isomer | energy |
|---|---|
| C[C@H]1NCC(=N)[C@@]1(C)O | 0.0 |
| C[C@@H](NCC#N)[C@H](C)O | 3.0 ± 0.6 |
| C=C(N)C(C)(O)C(C)=N | 5.4 ± 0.6 |
| CCNCC(=N)C(C)=O | 6.2 ± 0.6 |
| C[C@H]1NC[C@@]2(N)O[C@@]12C | 7.9 ± 0.6 |
| C/C=N/C/C(N)=C(\C)O | 10.5 ± 0.6 |
| C=CC(C)(O)C(=N)CN | 12.0 ± 0.6 |

---

| isomer | energy |
|---|---|
| CC1=N[C@@]2(C[NH2+][BH2-]O2)[C@H](Cl)C1 | 0.0 |
| C[NH2+][BH2-]C1=C(Cl)CC(C)=NO1 | 60.3 ± 0.8 |
| CC1=NO[C@]2([BH2-][NH2+]C2)[C@H](Cl)C1 | 63.7 ± 0.8 |
| C/C(C/C(Cl)=C1\[BH2-][NH2+]C1)=N/O | 75.0 ± 0.8 |

---

| isomer | energy |
|---|---|
| C[C@H]1CCSC[C@@H](C)C1 | 0.0 |
| C=C(C)CCSCCC | 16.3 ± 0.6 |
| CCCSC1CC1(C)C | 20.7 ± 0.6 |

---

| isomer | energy |
|---|---|
| CC1(C)PCCCC1(N)O | 0.0 |
| CC(C)(P)C1(N)CCCO1 | 13.2 ± 0.7 |
| CC(C)(P)C(=O)CCCN | 15.6 ± 0.7 |
| CCCOC(=N)C(C)(C)P | 17.6 ± 0.7 |
| CC(C)=C(N)CCCOP | 19.6 ± 0.7 |
| CC(C)(P)C(=N)CCCO | 22.9 ± 0.7 |